Calculated reactions (gas phase, no zero-point energy; relative to separate molecules; closed-shell steps only; from a machine-learned potential)

From CC1=CC/1=N\C(=O)Cl
→ CC1=C(N=C=O)C1Cl: Ea = 76 ± 2 kJ/mol  ([1,5] shift of a group)
→ CC1=C2N=C(Cl)OC12: Ea = 166 ± 2 kJ/mol  (ring closure (ring of 5))
→ C=C1C=C1NC(=O)Cl: Ea = 273 ± 2 kJ/mol  ([1,5] hydrogen shift)

* * *

From CN[C@]1(OC)C[C@@H]1C
→ C/N=C1\CC1C.CO: Ea = 280 ± 2 kJ/mol  (loss of methanol)

* * *

From C=CSN=O.ClC1=CNOC1
→ C=CSNOC1(Cl)C=NOC1: Ea = 77 ± 3 kJ/mol  (addition)
→ C=CSN(O)C1(Cl)C=NOC1: Ea = 83 ± 3 kJ/mol  (addition)
→ C[C@H](SN=O)[C@]1(Cl)C=NOC1: Ea = 100 ± 3 kJ/mol  (addition)
→ O=NSCCC1(Cl)C=NOC1: Ea = 106 ± 3 kJ/mol  (addition)

* * *

From CC(C)N=C=C=NC(C)F
→ C=CC.CC(F)/N=C/C#N: Ea = 114 ± 3 kJ/mol  (loss of propene)
→ C=CC.CC(F)/N=C\C#N: Ea = 127 ± 3 kJ/mol  (loss of propene)
→ C=CF.CC(C)/N=C/C#N: Ea = 140 ± 3 kJ/mol
→ C/C(F)=N\[C]/C=N/C(C)C: Ea = 164 ± 3 kJ/mol  ([1,4] hydrogen shift)
→ C=CN=C=C=NC(C)C.F: Ea = 246 ± 3 kJ/mol  (loss of hydrogen fluoride)

* * *

From C1=COCOC=1.NC1=NCSC1
→ N=C1CSCN1C1C=COCO1: Ea = 3 ± 4 kJ/mol  (addition)
→ C=N[C@]1(N)CS[C@@H]2OCOC=C21: Ea = 65 ± 4 kJ/mol

* * *

From CNN/C(F)=C(/N)O
→ CN.N=C(F)C(N)=O: Ea = 61 ± 2 kJ/mol  (loss of methylamine)
→ C=N.N=C(F)C(N)O: Ea = 140 ± 3 kJ/mol
→ CNN/C(F)=C(/[NH3+])[O-]: Ea = 169 ± 2 kJ/mol  ([1,3] hydrogen shift)

* * *

From CCC(C)(C)C1(C)OP1
→ CCC(C)(C)/C(C)=[PH+]/[O-]: Ea = 159 ± 9 kJ/mol  (ring opening)
→ C=C(PO)C(C)(C)CC: Ea = 219 ± 3 kJ/mol
→ C.CCC(C)(C)C1=PO1: Ea = 397 ± 3 kJ/mol  (loss of methane)

* * *

From C=C1COON=C1C#CF
→ C=C(C[O-])C(C#CF)=[N+]=O: Ea = 76 ± 9 kJ/mol  (ring opening)
→ C=C(C=O)C(C#CF)N=O: Ea = 195 ± 9 kJ/mol

* * *

From CC(C)C(C)(Br)CBr
→ Br.CC(C)=C(C)CBr: Ea = 185 ± 2 kJ/mol  (loss of hydrogen bromide)
→ Br.C=C(CBr)C(C)C: Ea = 202 ± 2 kJ/mol  (loss of hydrogen bromide)
→ CC(Br)C(C)(C)CBr: Ea = 248 ± 2 kJ/mol
→ CC(C)CC(C)(Br)Br: Ea = 290 ± 3 kJ/mol
→ CC(C)C(CBr)CBr: Ea = 291 ± 2 kJ/mol
→ CCC(Br)(Br)C(C)C: Ea = 294 ± 3 kJ/mol

* * *

From OC1=C(Cl)OCC1
→ O=C(Cl)C1(O)CC1: Ea = 198 ± 9 kJ/mol  ([1,3] shift of a group)
→ OC1=C(Cl)[OH+]C[CH-]1: Ea = 337 ± 2 kJ/mol  (hydrogen shift)
→ CCOC(Cl)=C=O: Ea = 384 ± 2 kJ/mol

* * *

From C=C1N[Si]1(C)/N=C/C
→ CC1CC(=N)[Si](C)=N1: Ea = 158 ± 2 kJ/mol  ([3,3] sigmatropic shift)

* * *

From C=C(SC(=O)S)C(C)C
→ CC(=S)C(C)C.O=C=S: Ea = 115 ± 3 kJ/mol
→ C=C(SC(O)=S)C(C)C: Ea = 134 ± 3 kJ/mol  ([1,3] hydrogen shift)
→ C=C(S)C(C)C.O=C=S: Ea = 142 ± 3 kJ/mol